Isomers by computed energy, kJ/mol (gas phase, no zero-point energy; best shapes found; machine-learned potential)

| isomer | energy |
|---|---|
| CC1CB(C=C=O)C1(C)C | 0 |
| CC(C)=C(C)CBC=C=O | 2 ± 3 |
| C=C(C)C(C)CBC=C=O | 10 ± 3 |
| CC1CB(C#CO)C1(C)C | 150 ± 3 |

| isomer | energy |
|---|---|
| CC/C(P)=N/C | 0 |
| CCC(=P)CN | 1 ± 2 |
| CCC1(P)CN1 | 46 ± 2 |
| CCC1(P)[CH-][NH2+]1 | 254 ± 2 |

| isomer | energy |
|---|---|
| CO[C@H]1O[C@@H](F)CC[C@H]1C | 0 |
| CO[C@@H](F)CC[C@@H](C)C=O | 36 ± 3 |
| C=C[C@@H](OC)O[C@@H](F)CC | 95 ± 3 |

| isomer | energy |
|---|---|
| CC(/C=C\C(N)=O)[SiH2]C#N | 0 |
| [C-]#[N+][SiH2]C(C)/C=C/C(N)=O | 21 ± 3 |
| C[C@H]1[SiH-][N+]2=COC(N)=C[C@@H]12 | 214 ± 3 |
| C[C@H]1[SiH2]N2[C]OC(N)=C[C@@H]12 | 231 ± 3 |
| C[C@H]1[SiH2]N([C]O)[C@H]1C=C=N | 295 ± 3 |

| isomer | energy |
|---|---|
| C[C@]1(F)C(=N)N[C@@H]1P | 0 |
| C/C(=C\P)C(=N)NF | 168 ± 2 |
| C/C(=C/P)C(=N)NF | 172 ± 2 |
| C/C(C=P)=C(/N)NF | 177 ± 2 |
| CC(=C=NF)C(N)P | 241 ± 2 |
| CC1=C(NF)NC1P | 267 ± 2 |
| CC1=C([N-]F)[NH2+]C1P | 371 ± 2 |

| isomer | energy |
|---|---|
| C[C@H]1C[C@@H]2CN[C@H]1C2 | 0 |
| C[C@H]1CN=C[C@@H](C)C1 | 1 ± 2 |
| CCCC1CC=NC1 | 13 ± 2 |
| CC1=CCC(CN)C1 | 16 ± 2 |
| C=N[C@H]1CCC[C@@H]1C | 31 ± 2 |
| C=CCC1CCNC1 | 65 ± 2 |

| isomer | energy |
|---|---|
| NC1(Cl)CN=C(F)SC1 | 0 |
| FC1=NCC(Cl)(CS)N1 | 7 ± 3 |
| F[C@]12NC[C@](Cl)(CS1)N2 | 34 ± 3 |
| N=C1CNC(F)(Cl)SC1 | 54 ± 3 |

| isomer | energy |
|---|---|
| COC1=CC(C)OC1 | 0 |
| C/C=C\C(C=O)OC | 28 ± 1 |
| C/C=C\C(=C/O)OC | 44 ± 1 |
| C=C[C@H]1[C@@H](O)[C@H]1OC | 111 ± 1 |

| isomer | energy |
|---|---|
| C/C=C/C1=CCNC1 | 0 |
| C=C/C=C1\CCNC1 | 11 ± 2 |
| C/C=C\C1=CCNC1 | 12 ± 2 |
| C=C[CH-]C1=CC[NH2+]C1 | 230 ± 3 |

| isomer | energy |
|---|---|
| CC(C)(C)/[O+]=C/C=C\[SiH3] | 0 |
| C=C[SiH2]/C=[O+]/C(C)(C)C | 27 ± 3 |
| CC(C)C/[O+]=C/C=C\[SiH3] | 32 ± 3 |